Lowest calculated barriers found (gas phase, no zero-point energy; relative to separate molecules; products apart, ions in contact)

# CCC(=N)CS
1. CCC1(N)CS1; ΔE 0.06 ± 0.02 eV; activation energy 2.34 ± 0.02 eV
2. CCC#N.[CH2-][SH2+]; ΔE 3.08 ± 0.02 eV; activation energy 3.01 ± 0.02 eV
3. C/C=C(/N)CS; ΔE 0.15 ± 0.02 eV; activation energy 3.03 ± 0.02 eV
4. CCC#N.CS; ΔE 0.27 ± 0.02 eV; activation energy 3.61 ± 0.09 eV
5. CC.N=C1CS1; ΔE 1.24 ± 0.02 eV; activation energy 3.69 ± 0.02 eV
6. CC.N#CCS; ΔE 0.44 ± 0.02 eV; activation energy 4.46 ± 0.02 eV

---

# Nc1cc(=O)sn1O.S=C1SCS1
1. Nc1cc(=O)sn1OC1(S)SCS1; ΔE -0.02 ± 0.04 eV; activation energy 1.78 ± 0.10 eV

---

# C/N=C(/C)C(Br)[SiH2]N
1. C=[NH+]/C(C)=C\[SiH2]N.[Br-]; ΔE 0.38 ± 0.03 eV; activation energy 2.22 ± 0.03 eV
2. C=C(NC)C(Br)[SiH2]N; ΔE 0.09 ± 0.02 eV; activation energy 2.77 ± 0.02 eV
3. C=N/C(C)=C\Br.N[SiH3]; ΔE 1.53 ± 0.02 eV; activation energy 2.77 ± 0.02 eV

---

# N=C1CC1.O=C1CSP1
1. NC1(OC2=CSP2)CC1; ΔE -0.73 ± 0.03 eV; activation energy 1.13 ± 0.03 eV
2. O=C1CSP1NC1CC1; ΔE -1.93 ± 0.03 eV; activation energy 1.19 ± 0.03 eV
3. O=CCSPN=C1CC1; ΔE -0.78 ± 0.03 eV; activation energy 1.43 ± 0.03 eV

---

# O=C(Cl)C1=C2C[SiH2]ON21
1. O=C(Cl)C12N=C1C[SiH2]O2; ΔE -2.11 ± 0.03 eV; activation energy 0.13 ± 0.03 eV

---

# FC(=S)C1=CCCO1
1. FC1=C2OCCC2S1; ΔE 1.09 ± 0.02 eV; activation energy 1.93 ± 0.02 eV
2. O=C(C(F)=S)C1CC1; ΔE 0.29 ± 0.03 eV; activation energy 2.60 ± 0.02 eV
3. F/C([S-])=C1/CCC=[O+]1; ΔE 1.36 ± 0.09 eV; activation energy 2.81 ± 0.02 eV
4. F/C(S)=C1\C=CCO1; ΔE 0.33 ± 0.02 eV; activation energy 2.89 ± 0.02 eV
5. C/C=C\C(=O)C(F)=S; ΔE 0.16 ± 0.02 eV; activation energy 2.98 ± 0.02 eV
6. F/C(S)=C1/C=CCO1; ΔE 0.28 ± 0.02 eV; activation energy 3.21 ± 0.03 eV

---

# C[C@@]12CCC=C[C@@H]1C2
1. C=C1CC=CCCC1; ΔE 0.01 ± 0.01 eV; activation energy 2.26 ± 0.01 eV
2. C[C@]12C=C[C@H](CC1)C2; ΔE -0.38 ± 0.01 eV; activation energy 2.29 ± 0.09 eV
3. CC1(C)C=CC=CC1; ΔE -0.35 ± 0.01 eV; activation energy 2.37 ± 0.02 eV
4. C=C/C=C/CC(=C)C; ΔE 0.53 ± 0.01 eV; activation energy 2.58 ± 0.02 eV
5. CC1=CCCC=CC1; ΔE -0.05 ± 0.01 eV; activation energy 2.64 ± 0.02 eV
6. CC1=CC=CCCC1; ΔE -0.23 ± 0.01 eV; activation energy 2.72 ± 0.02 eV
7. CC1C=CC=CCC1; ΔE -0.15 ± 0.01 eV; activation energy 3.48 ± 0.02 eV

---

# C=C(OCO)C(C)(C)C
1. C=O.CC(=O)C(C)(C)C; ΔE 0.19 ± 0.02 eV; activation energy 1.45 ± 0.02 eV
2. C=C(O)C(C)(C)C.C=O; ΔE 0.66 ± 0.02 eV; activation energy 2.14 ± 0.02 eV
3. CC(C)(C)C1COCO1; ΔE -0.19 ± 0.02 eV; activation energy 3.37 ± 0.02 eV